Substituent effects on [R]C1CN1 with methylenetrimethylphosphorane (addition), calculated (gas phase, electronic energies; relative to separate molecules; lowest routes found; ±0.8 kcal/mol)

R = hydroxy: C=P(C)(C)C.OC1CN1 → CP(C)(C)(C)N1CC1O

barrier relative to R = H, reaction energy (kcal/mol)
R = cyanomethyl, -8, -13
R = carboxymethyl, -4, -11
R = methoxy, -4, -10
R = trifluoromethyl, -8, -8
R = methylthio, -5, -9
R = oxiranyl, -2, -7
R = trifluoromethoxy, -11, -13
R = H, 0, -11
R = hydroxy, -5, -13
(R = H: 16 kcal/mol)